Addition, calculated (gas phase, no zero-point energy; relative to separate molecules; machine-learned potential, ±0.8 kcal/mol)

(reaction energy; kcal/mol)
- O=C=C=C1BC1.O=C=NC(F)Br → O=C=C=C1CB1O/C=N/C(F)Br: -37
- C#CC(=O)CF.C/N=C\C(=O)F → C#C/C(=C\F)OC(O)(F)/C=N\C: 6
- C/C=C(/C)SN.C=N[C@H]1[C@@H]2C[C@@H]21 → C=C(SN)[C@@H](C)CN[C@H]1[C@@H]2C[C@@H]21: -18
- C=COCCC.N=C=C(Br)CN → CCCOC(C)NCC(Br)=C=N: -21
- C=C1PC1O.CC1=CCC1C → C[C@@H]1CC[C@@]1(C)CC1=P[C@@H]1O: -34
- CC(O)(O)CO.N#CC1CCS1 → CC(O)(O)COC(=N)C1CCS1: -12